Substitution at carbon: 6 computed examples (gas phase, no zero-point energy; relative to the pair in contact; products in contact; closed-shell steps only; from a machine-learned potential)

(reaction energy, barrier; kcal/mol)
N=C=NCCCl.[C-]#N>>N#CCCCl.N#C[NH-]  -22.3 ± 0.6  30.7 ± 0.6
N=C=NCc1ccc(C(F)(F)F)cc1.[N-]=[N+]=[N-]>>N#C[NH-].[N-]=[N+]=NCc1ccc(C(F)(F)F)cc1  +9.8 ± 1.2  66.7 ± 2.3
CC(=O)[O-].COC(=O)CN=C=N>>COC(C)=O.N=C=NCC(=O)[O-]  +1.5 ± 0.8  66.5 ± 0.9
N=C=NCC(=O)O.[Cl-]>>N=C=NCCl.O=[C-]O  +65.7 ± 0.6  74.2 ± 0.6
O=C1C=C(CCO)C(=O)N1.[Cl-]>>O=C1C=C=C([O-])N1.OCCCl  +48.0 ± 0.8  102.9 ± 0.8
N=C=NCCF.[Br-]>>FCCBr.N#C[NH-]  +25.4 ± 0.6  41.0 ± 0.5